Isomers, calculated energies in kcal/mol (electronic energies, gas phase; best shapes found; machine-learned potential)

| isomer | energy |
|---|---|
| C/N=C1\C=CCO1 | 0.0 |
| CC1=NOCC=C1 | 27.6 ± 0.5 |
| CC1=CC=CON1 | 37.0 ± 0.5 |
| C=C1C=CCON1 | 38.0 ± 0.5 |
| C=C/C=C(/C)N=O | 46.4 ± 0.5 |

| isomer | energy |
|---|---|
| C=C([O-])CCC(C)(N)O | 0.0 |
| C/C([O-])=C\CC(C)(N)O | 8.1 ± 0.6 |
| CC(=O)CCC(C)(N)[O-] | 11.2 ± 0.6 |
| CC(=O)C[CH-]C(C)(N)O | 39.3 ± 0.7 |
| [CH2-]C(N)(O)CCC(C)=O | 41.2 ± 0.6 |

| isomer | energy |
|---|---|
| C[C@@H]1C(=N)C(=S)N(C)S[C@H]1O | 0.0 |
| C/C(=C\O)C(=N)C(=S)N(C)S | 15.7 ± 0.8 |
| C/C(CO)=C(\[NH-])C(=S)[N+](C)=S | 49.6 ± 2.2 |

| isomer | energy |
|---|---|
| C/C=C\CP(=O)(O)O | 0.0 |
| C=CCCP(=O)(O)O | 1.1 ± 0.6 |
| OP1(O)(O)C=CCC1 | 29.3 ± 0.6 |
| C=CCC=P(O)(O)O | 44.7 ± 0.6 |
| C=CCOP(=C)(O)O | 54.2 ± 0.6 |